Easiest reactions found, calculated (gas phase, no zero-point energy; relative to separate molecules; closed-shell steps only)

C[C@@H]1CC[C@H](C#CN)[SiH2]1

| product | reaction energy (kJ/mol) | barrier (kJ/mol) |
|---|---|---|
| C=CC(C)[SiH2]C=C=CN | 46 ± 3 | 244 ± 9 |
| C[C@@H]1CC[C@H](C=C=N)[SiH2]1 | -40 ± 3 | 307 ± 3 |

---

CNC1=NC1.NC1OC1=C=S

| product | reaction energy (kJ/mol) | barrier (kJ/mol) |
|---|---|---|
| C/N=C1/CN1C(=S)[C@@H]1O[C@@H]1N | -177 ± 3 | 171 ± 3 |

---

BrCC1CN1.S=C=C=C1CC1

| product | reaction energy (kJ/mol) | barrier (kJ/mol) |
|---|---|---|
| BrCC1CN1SC#CC1CC1 | -80 ± 3 | 171 ± 3 |